Calculated reaction path (electronic energies, gas phase; from a machine-learned potential, ±0.7 kcal/mol)

O=CCB(O)O.[C-]#N → N#C[B-](O)(O)CC=O (addition)

Reactant (Å):
C 0.125 -0.035 1.842
C -0.066 -0.529 0.466
O 1.110 -0.262 2.527
B 0.932 0.244 -0.549
O 2.230 0.440 -0.135
O 0.557 0.650 -1.757
H -0.663 0.627 2.242
H -1.096 -0.440 0.130
H 0.250 -1.574 0.421
H 2.346 0.118 0.764
H -0.430 0.501 -1.954
C -2.149 0.219 -2.120
N -3.296 -0.007 -2.061

Transition state (Å), 10.7 kcal/mol above it:
C -0.137 -0.341 1.581
C -0.166 -0.944 0.227
O 0.857 -0.341 2.290
B 0.660 -0.002 -0.789
O 1.909 0.410 -0.402
O 0.413 -0.002 -2.145
H -1.049 0.171 1.919
H -1.188 -1.074 -0.121
H 0.359 -1.904 0.258
H 2.027 0.254 0.540
H -0.524 0.146 -2.287
C -1.109 1.693 -0.436
N -2.203 1.884 -0.819

Product (Å), at -3.4 kcal/mol:
C -0.206 -0.462 1.651
C -0.217 -0.961 0.279
O 0.744 -0.522 2.422
B 0.344 0.244 -0.771
O 1.662 0.674 -0.386
O 0.377 -0.249 -2.138
H -1.109 0.094 1.967
H -1.227 -1.233 -0.033
H 0.480 -1.788 0.147
H 1.822 0.488 0.540
H -0.469 -0.109 -2.560
C -0.763 1.479 -0.685
N -1.586 2.298 -0.617

Bond lengths, start to saddle to product (Å; atoms in order): B4–C12 3.46, 2.47, 1.66


COC(=O)/C=C/CS(C)(=O)=O → COC(=O)/C=C/C=S(C)(=O)O ([1,3] hydrogen shift)

Reactant (Å):
C 1.391 0.251 -0.232
C 0.465 -0.685 -0.014
C 0.137 -1.748 -1.007
C 1.720 1.317 0.738
O 2.603 2.119 0.568
O 0.935 1.296 1.828
C 1.239 2.316 2.788
S -1.193 -1.295 -2.119
C -2.539 -0.908 -1.045
O -1.533 -2.472 -2.861
O -0.810 -0.095 -2.801
H 1.968 0.282 -1.146
H -0.090 -0.672 0.914
H -0.161 -2.685 -0.539
H 0.961 -1.941 -1.692
H 2.265 2.218 3.130
H 0.543 2.163 3.603
H 1.105 3.300 2.346
H -2.262 -0.070 -0.411
H -3.362 -0.627 -1.699
H -2.803 -1.788 -0.464

Transition state (Å), 59.3 kcal/mol above it:
C 1.085 0.477 -0.181
C 0.398 -0.573 0.295
C -0.330 -1.559 -0.505
C 1.789 1.432 0.688
O 2.530 2.294 0.278
O 1.524 1.261 1.999
C 2.200 2.182 2.858
S -1.268 -1.087 -1.855
C -3.015 -1.080 -1.602
O -1.004 -2.388 -2.598
O -0.888 0.134 -2.491
H 1.176 0.678 -1.238
H 0.395 -0.730 1.367
H -0.912 -2.278 0.067
H -0.143 -2.483 -1.747
H 3.274 2.024 2.814
H 1.825 1.980 3.855
H 1.981 3.205 2.563
H -3.250 -0.224 -0.976
H -3.486 -0.978 -2.577
H -3.304 -2.012 -1.127

Product (Å), at +39.7 kcal/mol:
C 0.775 0.726 -0.020
C 0.278 -0.452 0.408
C -0.405 -1.493 -0.319
C 1.442 1.666 0.880
O 1.884 2.738 0.533
O 1.524 1.234 2.161
C 2.170 2.149 3.043
S -0.979 -1.313 -1.826
C -2.712 -0.987 -1.997
O -1.075 -2.787 -2.421
O -0.294 -0.375 -2.658
H 0.720 1.048 -1.047
H 0.411 -0.683 1.457
H -0.812 -2.348 0.198
H -0.225 -3.215 -2.246
H 3.199 2.315 2.736
H 2.134 1.684 4.023
H 1.649 3.103 3.053
H -2.861 0.015 -1.605
H -2.972 -1.033 -3.051
H -3.269 -1.715 -1.416

Bond lengths, start to saddle to product (Å; atoms in order): C3–H15 1.09, 1.56, 2.59; O10–H15 2.81, 1.21, 0.97


C=C[C@@](C)(C(=C)N)[C@H](C)N → C=C/C(C)=C(/C)N.C=CN

Reactant (Å):
C 1.388 1.912 -1.474
C 0.300 1.417 -0.885
C 0.207 0.154 -0.055
C 1.508 -0.635 -0.119
C -0.127 0.552 1.379
C 0.593 0.192 2.449
N -1.335 1.256 1.521
C -0.986 -0.682 -0.637
C -1.293 -1.927 0.175
N -0.822 -1.066 -2.034
H 1.333 2.823 -2.051
H 2.355 1.438 -1.395
H -0.635 1.951 -1.033
H 1.427 -1.567 0.436
H 2.333 -0.065 0.303
H 1.755 -0.869 -1.154
H 0.298 0.518 3.438
H 1.464 -0.435 2.372
H -1.466 1.994 0.848
H -1.469 1.611 2.454
H -1.861 -0.032 -0.589
H -0.482 -2.653 0.102
H -2.194 -2.395 -0.218
H -1.445 -1.688 1.225
H -0.530 -0.275 -2.595
H -0.106 -1.773 -2.127

Transition state (Å), 47.9 kcal/mol above it:
C 1.035 1.842 -1.905
C 0.315 1.657 -0.776
C 0.612 0.697 0.255
C 1.882 -0.079 0.091
C -0.176 0.569 1.396
C -0.078 -0.528 2.271
N -1.360 1.324 1.503
C -1.082 -1.000 -0.895
C -1.303 -1.923 0.153
N -0.308 -1.244 -1.983
H 0.715 2.554 -2.651
H 1.972 1.331 -2.079
H -0.601 2.230 -0.688
H 2.065 -0.765 0.911
H 2.740 0.593 0.017
H 1.867 -0.664 -0.835
H -0.730 -0.543 3.137
H 0.867 -1.028 2.405
H -1.279 2.268 1.160
H -1.720 1.332 2.443
H -1.681 -0.103 -0.951
H -0.884 -2.914 0.000
H -2.324 -1.947 0.517
H -0.738 -1.441 1.202
H 0.087 -0.426 -2.434
H 0.315 -2.033 -1.927

Product (Å), at +9.3 kcal/mol:
C 1.380 1.865 -1.912
C 0.589 1.763 -0.830
C 0.803 0.855 0.287
C 2.041 0.009 0.224
C -0.113 0.739 1.282
C -0.001 -0.218 2.430
N -1.344 1.402 1.275
C -1.499 -1.470 -0.886
C -1.775 -2.674 -0.373
N -0.805 -1.223 -2.063
H 1.147 2.566 -2.699
H 2.273 1.269 -2.028
H -0.282 2.408 -0.812
H 2.156 -0.635 1.089
H 2.935 0.629 0.143
H 2.018 -0.638 -0.657
H -0.468 0.205 3.321
H 1.027 -0.454 2.677
H -1.412 2.214 0.688
H -1.717 1.578 2.192
H -1.874 -0.576 -0.404
H -1.418 -3.587 -0.832
H -2.390 -2.755 0.508
H -0.522 -1.147 2.192
H -0.279 -0.364 -2.070
H -0.261 -2.001 -2.402

Bond lengths, start to saddle to product (Å; atoms in order): C3–C8 1.57, 2.66, 3.48; C9–H24 1.09, 1.29, 3.24; C6–H24 3.03, 1.55, 1.09